Calculated reactions, lowest barriers found (gas phase, electronic energies; products apart; closed-shell steps only)

reaction, barrier, reaction energy (kcal/mol)
ClC[C@@]12O[C@]1(Br)SCS2>>O=C1SCSC1(Br)CCl,17.5 ± 0.6,-29.1 ± 0.6
ClC[C@@]12O[C@]1(Br)SCS2>>O=C(Br)C1(CCl)SCS1,26.5 ± 0.6,-12.7 ± 0.6
ClC[C@@]12O[C@]1(Br)SCS2>>O=C(CCl)C1(Br)SCS1,34.6 ± 0.6,-3.9 ± 0.6
ClC[C@@]12O[C@]1(Br)SCS2>>C=S.O=C(CCl)C(=S)Br,40.6 ± 0.6,23.8 ± 0.6
ClC[C@@]12O[C@]1(Br)SCS2>>C=C1O[C-](Br)[S+](Cl)CS1,59.7 ± 0.7,31.3 ± 0.6
CC1=C(N)CCNC1O>>C/C(C=O)=C(\N)CCN,41.3 ± 0.6,1.8 ± 0.6
CC1=C(N)CCNC1O>>CC1=C(N)CCN=C1.O,41.5 ± 0.6,7.2 ± 0.6
CC1=C(N)CCNC1O>>C/C=C(\N)CCNC=O,65.0 ± 0.6,-3.8 ± 0.6
CC1=C(N)CCNC1O>>C[C@@H]1C(=N)CCN[C@H]1O,73.3 ± 0.6,-1.1 ± 0.6
C[C@@]1(F)CC[C@@H]1C=O>>C=C(F)CC/C=C/O,54.7 ± 0.6,8.7 ± 0.6
C[C@@]1(F)CC[C@@H]1C=O>>C/C(F)=C\C/C=C\O,59.1 ± 0.6,8.0 ± 0.6
C[C@@]1(F)CC[C@@H]1C=O>>C=C(C)F.C=CC=O,59.5 ± 2.1,21.4 ± 0.6
C[C@@]1(F)CC[C@@H]1C=O>>CC1(F)CCCC1=O,61.7 ± 2.1,-21.6 ± 0.6
C[C@@]1(F)CC[C@@H]1C=O>>CC1=CCC1C=O.F,62.5 ± 0.6,19.0 ± 0.6
C[C@@]1(F)CC[C@@H]1C=O>>CC1(F)CC/C1=C/O,71.2 ± 0.6,8.7 ± 0.6
CS[C@@H]1O[C@H](C)C(=O)[C@H]1C>>CSCC(C)C(=O)C(C)=O,74.4 ± 2.1,0.2 ± 0.7
CS[C@@H]1O[C@H](C)C(=O)[C@H]1C>>CS[C@@H]1O[C@H](C)C(O)=C1C,76.5 ± 0.7,7.9 ± 0.7
CS[C@@H]1O[C@H](C)C(=O)[C@H]1C>>C=CO[C@@H](SC)[C@H](C)C=O,86.2 ± 0.7,25.2 ± 0.7